Calculated start, saddle point and product (electronic energies, gas phase; from a machine-learned potential, ±3 kJ/mol)

C#CC(CC)C(=O)SC → C=C.C=C=CC(=O)SC (loss of ethylene)

19
reactant, positions in Å
C 2.040 1.996 0.920
C 0.938 1.586 0.656
C -0.406 1.086 0.379
C -0.974 0.273 1.558
C -0.176 -0.988 1.849
C -0.510 0.246 -0.894
O -1.581 -0.168 -1.270
S 0.999 -0.101 -1.735
C 0.312 -1.138 -3.034
H 3.014 2.358 1.139
H -1.065 1.941 0.204
H -0.991 0.920 2.434
H -2.003 0.020 1.307
H -0.181 -1.664 0.994
H 0.861 -0.750 2.084
H -0.602 -1.522 2.697
H 1.156 -1.543 -3.587
H -0.321 -0.550 -3.692
H -0.270 -1.940 -2.592

19
transition state, 236 kJ/mol above the reactant
C 1.879 1.184 1.243
C 0.872 1.546 0.572
C -0.421 1.238 0.258
C -0.755 -0.430 1.536
C 0.396 -0.824 2.232
C -0.744 0.602 -1.049
O -1.873 0.542 -1.479
S 0.641 -0.130 -1.882
C -0.259 -0.851 -3.263
H 2.903 1.435 1.434
H -1.220 1.875 0.618
H -1.534 0.092 2.072
H -1.097 -1.037 0.710
H 0.919 -1.708 1.894
H 1.362 0.143 1.848
H 0.443 -0.631 3.295
H 0.488 -1.254 -3.940
H -0.845 -0.085 -3.761
H -0.916 -1.644 -2.916

19
product, +88 kJ/mol relative to the reactant
C 1.738 1.591 1.067
C 0.569 1.734 0.508
C -0.600 1.851 -0.074
C -0.198 -1.356 1.941
C 0.709 -1.932 2.726
C -0.984 1.090 -1.285
O -2.065 1.225 -1.810
S 0.244 -0.034 -1.900
C -0.693 -0.674 -3.293
H 2.571 2.216 0.774
H -1.359 2.521 0.310
H -1.055 -0.841 2.354
H -0.110 -1.381 0.863
H 1.564 -2.450 2.313
H 1.889 0.838 1.829
H 0.622 -1.908 3.803
H -0.069 -1.430 -3.760
H -0.909 0.121 -3.999
H -1.623 -1.116 -2.947

Changing bonds at start, saddle and product (Å; atoms numbered as listed): C3–C4 1.54, 2.13, 3.81; C5–H15 1.09, 1.42, 3.14; C1–H15 3.21, 1.31, 1.08